Easiest reactions found, calculated (gas phase, no zero-point energy; machine-learned potential, ±0.02 eV)

Reactant: C=C(S)NC#CF
Product: C=C1N[C]C(F)S1
Barrier: 0.94 eV
Reaction energy: -1.11 eV

Reactant: C=C(S)NC#CF
Product: C=C([S-])[NH2+]C#CF
Barrier: 1.72 eV
Reaction energy: 1.36 eV

Reactant: C=C(S)NC#CF
Product: CC(=S)NC#CF
Barrier: 1.95 eV
Reaction energy: -0.68 eV

Reactant: C=C(S)NC#CF
Product: FC1=CN=C(S)C1
Barrier: 2.93 eV
Reaction energy: -2.56 eV